Computed reactions, easiest found (gas phase, no zero-point energy; reactants and products apart)

C/C=C(CCN)/N=C(/C)N

| product | barrier (kJ/mol) | reaction energy (kJ/mol) | kind |
|---|---|---|---|
| CC/C(CCN)=N\C(C)=N | 135 ± 3 | +8 ± 3 | [1,5] hydrogen shift |
| C[C@@H]1C(CCN)=N[C@]1(C)N | 208 ± 3 | +41 ± 3 | ring closure (ring of 4) |
| C=C(CC)/N=C(/C)N.C=N | 229 ± 3 | +91 ± 3 |  |
| C/C=C(C)/N=C(/C)N.C=N | 316 ± 9 | +91 ± 3 |  |

O=C=C=NCCl

| product | barrier (kJ/mol) | reaction energy (kJ/mol) | kind |
|---|---|---|---|
| C=[N+]=C=C([O-])Cl | 73 ± 2 | -37 ± 2 | [1,4] shift of a group |
| C#[N+]C#C[O-].Cl | 171 ± 2 | +85 ± 2 | loss of hydrogen chloride |
| N#CC(=O)CCl | 183 ± 9 | -175 ± 2 | [1,3] shift of a group |
| O=C=C/N=C/Cl | 234 ± 2 | -102 ± 2 | [1,3] hydrogen shift |

CSSCC(F)=C=CBr

| product | barrier (kJ/mol) | reaction energy (kJ/mol) | kind |
|---|---|---|---|
| Br.C#C/C(F)=C\SSC | 204 ± 3 | +77 ± 3 | loss of hydrogen bromide |
| CS.FC(=C=CBr)C=S | 277 ± 3 | +120 ± 3 | loss of methanethiol |
| CSSC=C=C=CBr.F | 300 ± 3 | +74 ± 3 | loss of hydrogen fluoride |
| C=S.FC(=C=CBr)CS | 313 ± 3 | +144 ± 3 |  |

C=CC(=C)C.C=CCN=C=O

| product | barrier (kJ/mol) | reaction energy (kJ/mol) | kind |
|---|---|---|---|
| CC1=CCC(CN=C=O)CC1 | 102 ± 3 | -190 ± 3 | [4+2] cycloaddition |
| CC1=CCCC(CN=C=O)C1 | 102 ± 3 | -190 ± 3 | [4+2] cycloaddition |
| C=C(C)C(C)C/C=C\N=C=O | 143 ± 3 | -107 ± 3 | addition |
| C=CCN1CC(C)=CCC1=O | 184 ± 3 | -140 ± 3 | [4+2] cycloaddition |

Cc1cc(Cl)n(F)n1

| product | barrier (kJ/mol) | reaction energy (kJ/mol) | kind |
|---|---|---|---|
| CC1=CC(F)(Cl)N=N1 | 153 ± 3 | -111 ± 2 | [1,5] shift of a group |
| Cc1cc(Cl)nn1F | 246 ± 9 | -15 ± 2 | [1,5] shift of a group |

C=N[C@@](C)(F)C(=O)[C@](C)(F)S

| product | barrier (kJ/mol) | reaction energy (kJ/mol) | kind |
|---|---|---|---|
| C=NC(C)(F)C(=O)C(C)=S.F | 203 ± 3 | +50 ± 3 | loss of hydrogen fluoride |
| C#N.C/C(F)=C(/O)C(C)(F)S | 229 ± 3 | +71 ± 3 | loss of hydrogen cyanide |
| C=NC(C)(F)C(=O)C(=C)S.F | 283 ± 3 | +64 ± 3 | loss of hydrogen fluoride |
| C#[N+][C-](C)F.CC(F)(S)C=O | 321 ± 3 | +250 ± 3 |  |